Easiest reactions found, calculated (electronic energies, gas phase; closed-shell steps only; machine-learned potential, ±4 kJ/mol)

FC(F)(F)c1ccc(-c2cc[nH]n2)cc1
  FC(F)(F)c1ccc(C2=N[NH2+][C-]=C2)cc1   barrier 374 kJ/mol, ΔE = 296 kJ/mol